Computed reactant, transition state and product (gas phase, electronic energies; ±0.7 kcal/mol)

CCC/C(C[SiH3])=C(\N)C=O → C=C(CCC)/C(N)=C\O[SiH3] ([1,5] shift of a group)

Start (Å)
C 1.007 -2.957 0.934
C 0.626 -1.678 0.206
C 0.189 -0.569 1.170
C -0.201 0.690 0.449
C 0.889 1.675 0.144
Si 1.440 1.648 -1.661
C -1.486 0.870 0.058
N -2.528 -0.031 0.379
C -1.947 2.067 -0.653
O -1.244 2.944 -1.115
H 1.835 -2.781 1.622
H 0.169 -3.339 1.516
H 1.313 -3.735 0.236
H -0.181 -1.877 -0.504
H 1.470 -1.321 -0.389
H 1.014 -0.352 1.853
H -0.639 -0.927 1.788
H 1.751 1.464 0.780
H 0.563 2.696 0.341
H 0.370 1.142 -2.539
H 2.597 0.732 -1.802
H 1.869 2.991 -2.097
H -3.315 0.051 -0.246
H -2.235 -0.994 0.417
H -3.047 2.135 -0.763

Saddle point (Å), 19.6 kcal/mol above the start
C 0.748 -3.048 0.781
C 0.456 -1.686 0.172
C 0.251 -0.613 1.248
C -0.064 0.723 0.646
C 0.959 1.659 0.486
Si 1.094 1.903 -1.648
C -1.377 0.921 0.131
N -2.445 0.092 0.590
C -1.550 1.819 -0.890
O -0.608 2.592 -1.353
H 1.649 -3.012 1.394
H -0.074 -3.375 1.418
H 0.898 -3.800 0.009
H -0.430 -1.742 -0.465
H 1.276 -1.379 -0.480
H 1.152 -0.539 1.859
H -0.575 -0.902 1.901
H 1.918 1.400 0.912
H 0.711 2.716 0.518
H 0.594 0.764 -2.448
H 2.507 1.451 -1.391
H 1.391 3.153 -2.376
H -3.333 0.451 0.267
H -2.363 -0.860 0.257
H -2.505 1.854 -1.415

Product (Å), -8.2 kcal/mol from the start
C 0.561 -3.169 0.395
C 0.348 -1.714 0.009
C 0.261 -0.808 1.238
C 0.021 0.640 0.907
C 0.890 1.592 1.267
Si 1.085 2.124 -2.017
C -1.228 0.967 0.182
N -2.393 0.315 0.660
C -1.320 1.848 -0.826
O -0.302 2.633 -1.297
H 1.481 -3.287 0.967
H -0.260 -3.534 1.013
H 0.629 -3.810 -0.483
H -0.562 -1.615 -0.589
H 1.165 -1.369 -0.624
H 1.187 -0.886 1.810
H -0.534 -1.169 1.899
H 1.800 1.334 1.792
H 0.707 2.636 1.058
H 1.076 0.656 -2.157
H 2.250 2.556 -1.230
H 1.154 2.756 -3.347
H -3.193 0.500 0.074
H -2.271 -0.686 0.734
H -2.271 2.036 -1.311

Bond lengths, start to saddle to product (Å; atoms in order): C5–Si6 1.89, 2.15, 3.33; Si6–O10 3.03, 1.86, 1.64